Computed reactions, easiest found (gas phase, no zero-point energy; relative to separate molecules; products apart, ions in contact; closed-shell steps only)

reaction, reaction energy, barrier (kcal/mol)
C#CC(C)(O)N(C)C>>C#CC(C)=O.CNC  +11.2 ± 0.6  36.3 ± 0.6
C#CC(C)(O)N(C)C>>C#C.CC(=O)N(C)C  -3.3 ± 0.6  44.5 ± 0.6
C#CC(C)(O)N(C)C>>CC(=C=CO)N(C)C  -3.5 ± 0.6  65.4 ± 0.6
C#CC(C)(O)N(C)C>>C=C1OC1(C)N(C)C  -2.2 ± 0.6  76.2 ± 0.6
C=C1NNC1O.CO/C=N/S>>CO[C@@H](CC1=NN[C@H]1O)NS  -21.5 ± 0.8  26.6 ± 0.8
C/N=C(\O)ON.CC(C=N)CS>>C[C@@H](CS)[C@H](N)N(C)C(=O)ON  -35.4 ± 0.8  11.0 ± 0.8
NC(CBr)N1CO1>>N/C(CBr)=N\CO  -56.0 ± 0.5  51.4 ± 2.1
NC(CBr)N1CO1>>BrCC1NN1.C=O  +6.9 ± 0.5  57.1 ± 0.5
NC(CBr)N1CO1>>C1NO1.N/C=C/Br  +25.5 ± 0.5  66.6 ± 0.5
O=C=C(C=O)CCF>>C=CC(=C=O)C=O.F  +13.1 ± 0.6  64.5 ± 0.6
O=C=C(C=O)CCF>>O=CC1(C=O)CC1F  +13.9 ± 0.6  66.5 ± 2.1
O=C=C(C=O)CCF>>O=CC(C=O)=CCF  +6.3 ± 0.6  74.4 ± 0.6
O=C=C(C=O)CCF>>C=CF.O=CC#CO  +63.8 ± 0.6  81.2 ± 0.6
C=C(F)ONC.CN/N=C(\C)N>>C=C(N)N(NC)C(C)(F)ONC  -16.0 ± 0.8  47.7 ± 0.8
C=C(F)ONC.CN/N=C(\C)N>>C.C=C(F)ON(C)/C(N)=N\NC  -1.2 ± 0.8  103.3 ± 2.2
C=C[C@@](C)(N)C[C@](N)(P)Br>>Br.C=CC(C)(N)CC(N)=P  +7.8 ± 0.8  9.3 ± 0.7
C=C[C@@](C)(N)C[C@](N)(P)Br>>C=CC(C)([NH3+])/C=C(/N)P.[Br-]  +35.1 ± 0.8  56.6 ± 0.7
C=C[C@@](C)(N)C[C@](N)(P)Br>>C=C.CC(=N)CC(N)(P)Br  +17.2 ± 0.7  79.7 ± 2.1
C=C(C)C(=O)C(C)(Cl)CF>>C=C(C)C(=O)C(C)(F)CCl  -3.2 ± 0.7  58.1 ± 0.7
C=C(C)C(=O)C(C)(Cl)CF>>C=C(C)C(=O)C(=C)CF.Cl  +18.0 ± 0.7  61.8 ± 0.8
C=C(C)C(=O)C(C)(Cl)CF>>C=C(C)C(=O)/C(C)=C/F.Cl  +12.6 ± 0.7  62.0 ± 0.7
C=C(C)C(=O)C(C)(Cl)CF>>C=C(Cl)CF.CC(C)=C=O  +29.5 ± 0.7  67.3 ± 0.7